Computed reactions and barriers (gas phase, electronic energies; products apart; closed-shell steps only)

reactant: Oc1ccc[n:1]c1C=[N+]=[N-:2]
product: Oc1ccc[n:1]2c1cn[n:2]2
bonds: formed N1–N2
barrier: 13.4 ± 0.7 kcal/mol
reaction energy: -9.6 ± 0.7 kcal/mol

reactant: O[c:1]1cccnc1C=[N+]=[N-:2]
product: O[C:1]12C=CC=NC1=CN=[N:2]2
bonds: formed C1–N2
barrier: 45.8 ± 0.7 kcal/mol
reaction energy: 28.8 ± 0.7 kcal/mol

reactant: Oc1c(C=[N+]=[N-:2])ncc[cH:1]1
product: OC1=[C:1]=CC=N/C1=C/N=[NH:2]
bonds: broken C1–H3; formed N2–H3
barrier: 117.7 ± 0.7 kcal/mol
reaction energy: 71.3 ± 2.1 kcal/mol


reactant: F[CH:1](c1ncccc1[NH2:3])[F:2]
product: F/[CH:1]=C1/N=CC=CC1=[NH:3].[FH:2]
bonds: broken C1–F2, N3–H4; formed F2–H4
barrier: 51.4 ± 0.7 kcal/mol
reaction energy: 41.4 ± 0.7 kcal/mol

reactant: FC(F)c1ncc[cH:1]c1[NH2:2]
product: FC(F)C1=NC=C[CH2:1]C1=[NH:2]
bonds: broken N2–H3; formed C1–H3
barrier: 84.8 ± 0.7 kcal/mol
reaction energy: 31.4 ± 0.7 kcal/mol

reactant: FC(F)[c:1]1nccc[c:2]1[NH2:3]
product: FC(F)[C@@:1]12N=CC=C[C@@H:2]1[NH:3]2
bonds: broken N3–H4; formed C1–N3, C2–H4
barrier: 89.2 ± 2.2 kcal/mol
reaction energy: 42.5 ± 0.7 kcal/mol

reactant: FC(F)c1n[cH:1]ccc1[NH2:2]
product: FC(F)C1=N[CH2:1]C=CC1=[NH:2]
bonds: broken N2–H3; formed C1–H3
barrier: 101.7 ± 0.7 kcal/mol
reaction energy: 28.3 ± 0.7 kcal/mol


reactant: Fc1cccnc1CC([CH3:1])=[O:2]
product: Fc1cccnc1CC(=[CH2:1])[OH:2]
bonds: broken C1–H3; formed O2–H3
barrier: 69.5 ± 0.8 kcal/mol
reaction energy: 8.9 ± 0.8 kcal/mol

reactant: C[C:3]([CH2:2]c1nccc[c:1]1F)=[O:4]
product: C[C@H:3]1[CH:2]=C2N=CC=C[C@@:1]2(F)[O:4]1
bonds: broken C2–H5; formed C1–O4, C3–H5
barrier: 78.4 ± 0.8 kcal/mol
reaction energy: 25.2 ± 0.8 kcal/mol

reactant: O=[C:2]([CH2:1]c1ncccc1F)[CH3:3]
product: Fc1cccnc1[CH3:1].O=[C:2]=[CH2:3]
bonds: broken C1–C2, C3–H4; formed C1–H4
barrier: 89.6 ± 0.8 kcal/mol
reaction energy: 26.9 ± 0.8 kcal/mol

reactant: O=[C:3]([CH2:2]c1nccc[c:1]1F)[CH3:4]
product: F[CH:1]1C=CC=NC1=[CH2:2].O=[C:3]=[CH2:4]
bonds: broken C2–C3, C4–H5; formed C1–H5
barrier: 89.7 ± 0.8 kcal/mol
reaction energy: 60.5 ± 0.8 kcal/mol

reactant: O=C(Cc1n[cH:1]cc[c:2]1F)[CH3:3]
product: O=C1CC2=N[CH2:1]C=C[C:2]2(F)[CH2:3]1
bonds: broken C3–H4; formed C1–H4, C2–C3
barrier: 92.8 ± 0.8 kcal/mol
reaction energy: 15.8 ± 0.8 kcal/mol


reactant: FC(F)(F)[c:3]1nc[cH:2][cH:1][cH:4]1
product: FC(F)(F)[C@@:3]12N=C[C@H:2]3[C@@H:1]1[C@H:4]32
bonds: formed C1–C3, C2–C4
barrier: 99.1 ± 0.7 kcal/mol
reaction energy: 63.9 ± 0.7 kcal/mol

reactant: F[C:2](F)(c1cc[cH:1]cn1)[F:3]
product: F[C:2](F)=C1C=C[CH:1]([F:3])C=N1
bonds: broken C2–F3; formed C1–F3
barrier: 105.5 ± 0.7 kcal/mol
reaction energy: 44.4 ± 0.7 kcal/mol


reactant: C=C[CH2:2]c1c(OC)ccc[n:1]1
product: C=C/[CH:2]=C1/C(OC)=CC=C[NH:1]1
bonds: broken C2–H3; formed N1–H3
barrier: 66.9 ± 0.8 kcal/mol
reaction energy: 14.5 ± 0.8 kcal/mol

reactant: COc1cccnc1[CH2:1][CH:2]=[CH2:3]
product: COc1cccnc1[CH:1]1[CH2:2][CH2:3]1
bonds: broken C1–H4; formed C1–C3, C2–H4
barrier: 70.7 ± 0.8 kcal/mol
reaction energy: 3.6 ± 0.8 kcal/mol


reactant: C[O:3][O:2]c1nccc[c:1]1[N+](=O)[O-]
product: C[O:3][C:1]1([N+](=O)[O-])C=CC=NC1=[O:2]
bonds: broken O2–O3; formed C1–O3
barrier: 25.1 ± 2.2 kcal/mol
reaction energy: -37.7 ± 0.8 kcal/mol

reactant: O=[N+]([O-])[c:1]1cccnc1[O:2][O:3][CH3:4]
product: O=[N+]([O-])[CH:1]1C=CC=NC1=[O:2].[O:3]=[CH2:4]
bonds: broken O2–O3, C4–H5; formed C1–H5
barrier: 28.6 ± 0.9 kcal/mol
reaction energy: -26.2 ± 0.8 kcal/mol

reactant: COOc1ncc[cH:1]c1[N+](=O)[O-:2]
product: COOC1=NC=C[CH:1]2C1=[N+]([O-])[O:2]2
bonds: formed C1–O2
barrier: 55.7 ± 0.8 kcal/mol
reaction energy: 48.1 ± 0.9 kcal/mol

reactant: COOc1nccc[c:1]1[N+:2]([O-])=[O:3]
product: COOc1nccc[c:1]1[O:3][N:2]=O
bonds: broken C1–N2; formed C1–O3
barrier: 60.0 ± 0.8 kcal/mol
reaction energy: -2.6 ± 0.8 kcal/mol